Easiest computed reactions found for O=C1C=CC(=O)C(C(F)F)=C1, by partner (gas phase, no zero-point energy; relative to separate molecules; from a machine-learned potential)

| partner | products | barrier (kcal/mol) | reaction energy (kcal/mol) |
|---|---|---|---|
| ozone | O=C1C=CC(=O)[C@@]2(C(F)F)OOO[C@@H]12 | 8.4 ± 1.0 | -43.0 ± 1.0 |
| hydrogen bromide | O=C1C=CC(O)(Br)C(C(F)F)=C1 | 20.3 ± 0.8 | -6.7 ± 0.9 |
| vinyl alcohol | O=CCC1CC(=O)C(C(F)F)=CC1=O | 23.2 ± 1.0 | -28.5 ± 1.0 |
| phosphaethene | O=C1C=CC2=C(C(F)F)C1CPO2 | 31.7 ± 0.9 | 11.0 ± 0.9 |
| acetic acid | CC(=O)OC1(C(F)F)CC(=O)C=CC1=O | 34.3 ± 1.1 | -7.8 ± 1.1 |
| hydrogen sulfide | O=C1C=CC(O)(S)C(C(F)F)=C1 | 34.5 ± 2.2 | -4.9 ± 0.8 |
| formic acid | O=COC1CC(=O)C=C(C(F)F)C1=O | 38.4 ± 1.0 | -8.6 ± 1.0 |